Loss of ethane, calculated (gas phase, no zero-point energy; products apart; closed-shell steps only)

(reaction energy; kcal/mol)
CCSCCCN>>CC.NCCC=S  20.0 ± 0.5
CCC(S)[SiH2]CS>>CC.S=C[SiH2]CS  24.8 ± 0.5
CCC(O)(CCl)OCO>>CC.O=C(CCl)OCO  0.0 ± 0.6
CCC(O)(O)C(C)=O>>CC.CC(=O)C(=O)O  3.8 ± 0.3
C=C(CCN)NC(=O)CC>>C=C(CCN)N=C=O.CC  16.9 ± 0.7
CCC(/C=C/Cl)SC(C)(C)N>>CC.CC(C)(N)SC=C=CCl  35.5 ± 0.8